Isomers by computed energy, kcal/mol (gas phase, electronic energies; best shapes found; ±0.5 kcal/mol)

CO[C@@]12C=C(C)CC[C@@H]1CC2 < C=CCC/C(C)=C\C(=C)OC < C=CCC/C(=C/C(=C)C)OC
0.0, 18.0, 20.4

---

O=C1CC[B-](O)(O)O1 < O=C([O-])CCB(O)O < [O-]/C(O)=C\CB(O)O < O=C(O)CC=[B-](O)O
0.0, 3.2, 28.8, 38.1

---

CNC1=NN=CC1 < C=NC1=NNCC1 < C/N=C1\CCN=N1 < C/C=N\N=C=NC < C/N=C1\CC=[NH+][N-]1
0.0, 9.5, 10.2, 22.4, 22.6

---

N=C1OCCOC1Cl < N=C1OCC1OCCl < N=C1[C@H](Cl)O[C@H]1CO < N[C@@]12OC[C@@H]1O[C@H]2Cl
0.0, 14.3, 18.2, 25.7